Isomers by computed energy, kJ/mol (gas phase, electronic energies; best shapes found; from a machine-learned potential, ±1.5 kJ/mol)

isomer,energy
CC1(Cl)CP1,0
C/C(Cl)=C\P,1
CC(Cl)C=P,6